Loss of water, calculated (gas phase, electronic energies; closed-shell steps only; machine-learned potential, ±3 kJ/mol)

(barrier; kJ/mol)
C#CC(C)(C)NC(C)O | C#CC(C)(C)/N=C/C.O | 231
C#CC(C)(C)NC(C)O | C#CC(C)(C)NC=C.O | 234
CN(O)C1N=NCCS1 | C/N=C1\N=NCCS1.O | 237
CCC(=N)C(O)NC | CCC(=N)/C=N\C.O | 241
CSNC(C)O | C/C=N\SC.O | 243
NO[C@@H](CCP)[C@](N)(O)Cl | N=C(Cl)C(CCP)ON.O | 243
O=C(CC(F)F)SCCO | C=CSC(=O)CC(F)F.O | 267
CCC(=O)C(O)(S)NC | CCC(=O)/C(S)=N\C.O | 272
CNC1=C(CO)CC1 | C=C1CC/C1=N/C.O | 272
CNC1=C(CO)CC1 | C=C1CC=C1NC.O | 281
C[C@@H](O)[C@@H](C)C(=S)Br | C=CC(C)C(=S)Br.O | 294
C=C(Cl)C(C)(O)/C(Br)=C\C | C=C(Cl)C(=C)/C(Br)=C\C.O | 298
O[C@@H]1CO[C@H](S)C1 | O.SC1CC=CO1 | 314
CN[C@@H](Cl)[C@@H](C)CO | C=C(C)C(Cl)NC.O | 317
C[C@@H](Cl)[C@](C)(O)C(F)(F)C#N | C/C(Cl)=C(/C)C(F)(F)C#N.O | 327
C#CCCC(=O)SCCC(=O)O | C#CCCC(=O)SCC=C=O.O | 336
C=C=C(Br)O/C(CC)=C(\C)O | C=C=C(Br)OC(=C=C)CC.O | 357